Isomers, calculated energies in eV (electronic energies, gas phase; best shapes found; machine-learned potential, ±0.03 eV)

CN1C=C(Cl)C(C)(C)C1Cl < CN1CC(C)(C)C(Cl)=C1Cl < C=NCC(C)(C)/C(Cl)=C/Cl < C/N=C(/Cl)C1(Cl)CC1(C)C < C[N+]1=CC(C)(C)C(Cl)[C-]1Cl
0.00, 0.14, 0.71, 0.81, 1.25